Calculated reactions and barriers (gas phase, no zero-point energy; machine-learned potential, ±0.4 kcal/mol)

reactant: [O-]C(B(O)[OH:2])=[CH2:1]
product: O=C(B(O)[O-:2])[CH3:1]
bonds: broken O2–H3; formed C1–H3
barrier: 24.8 kcal/mol
reaction energy: -5.2 kcal/mol

reactant: [O-][C:2](=[CH2:1])[B:3](O)O
product: O=[C-:2][CH2:1][B:3](O)O
bonds: broken C2–B3; formed C1–B3
barrier: 42.0 kcal/mol
reaction energy: 26.6 kcal/mol

reactant: OB(O)C(=[CH2:1])[O-:2]
product: OB(O)C(=[CH-:1])[OH:2]
bonds: broken C1–H3; formed O2–H3
barrier: 58.4 kcal/mol
reaction energy: 36.0 kcal/mol